Calculated relative energies of isomers, kcal/mol (gas phase, electronic energies; best shapes found; from a machine-learned potential)

| isomer | energy |
|---|---|
| CC1CSCC1=O | 0.0 |
| CC1=C(O)CSC1 | 9.2 ± 0.5 |
| CC1CSC=C1O | 11.5 ± 0.5 |
| C=C(C)C(=O)CS | 16.6 ± 0.5 |
| C[C@@H]1CS[C@H]2O[C@@H]12 | 23.6 ± 0.5 |
| CSCC(C)=C=O | 23.7 ± 0.5 |
| CC1=C([O-])C[SH+]C1 | 59.9 ± 0.5 |

| isomer | energy |
|---|---|
| C#CCc1cc(N)n[nH]1 | 0.0 |
| C#CCc1cc(N)[nH]n1 | 2.4 ± 0.6 |
| C#CCc1cc(=N)[nH][nH]1 | 20.9 ± 0.6 |
| C#CCC1=[NH+][N-]C(=N)C1 | 34.8 ± 0.6 |

| isomer | energy |
|---|---|
| Clc1cc2n(n1)CCC2 | 0.0 |
| C=CCc1cc(Cl)n[nH]1 | 12.2 ± 0.6 |
| C=CCc1cc(Cl)[nH]n1 | 13.9 ± 0.6 |
| C[C@@H]1C[C@@]12C=C(Cl)N=N2 | 40.0 ± 0.7 |
| C=CCC1C=C(Cl)N=N1 | 41.5 ± 0.6 |

| isomer | energy |
|---|---|
| CCC1(Cl)ONP1C | 0.0 |
| C=PC(Cl)(CC)ON | 13.3 ± 0.6 |
| CC/C(Cl)=P(\C)=[NH+]\[O-] | 28.2 ± 2.1 |
| CC/C(Cl)=P(\C)=[NH+]/[O-] | 28.3 ± 2.1 |
| CC/C(Cl)=P(/C)=[NH+]\[O-] | 28.9 ± 2.1 |

| isomer | energy |
|---|---|
| OC/C(F)=N\SBr | 0.0 |
| FC1(Br)COSN1 | 8.2 ± 2.1 |
| OC/C(Br)=N/SF | 8.9 ± 2.1 |
| OCC(F)(Br)N=S | 23.5 ± 2.1 |
| O[C@@H]1N(S)[C@]1(F)Br | 25.3 ± 2.1 |
| OCC1(F)SN1Br | 32.3 ± 2.1 |

| isomer | energy |
|---|---|
| CCC(=O)C(C)CC=O | 0.0 |
| CC1CCOCCC1=O | 4.7 ± 0.4 |
| C=CC(=O)C(C)CCO | 13.5 ± 0.4 |
| C=CC(C)C(=O)CCO | 13.6 ± 0.4 |
| CC1=C(O)CCOCC1 | 14.4 ± 0.4 |
| CC1CCOCC=C1O | 16.7 ± 0.4 |
| C=COCCC(C)C=O | 24.3 ± 0.4 |
| C/C=C/COCCC=O | 27.9 ± 0.4 |
| C=COCC/C(O)=C/C | 28.5 ± 0.4 |

| isomer | energy |
|---|---|
| C=CC(C)/C=C(/C)F | 0.0 |
| C/C(F)=C/C1(C)CC1 | 5.1 ± 0.6 |
| C=C(F)C1[C@@H](C)[C@@H]1C | 5.1 ± 0.6 |
| C[C@@H]1[C@H]2C[C@@](C)(F)[C@@H]12 | 6.7 ± 0.6 |
| C=C(F)[C@@H]1[C@H](C)[C@@H]1C | 7.7 ± 0.6 |
| C=C1[C@@H]([C@H](C)F)[C@H]1C | 16.2 ± 0.6 |

| isomer | energy |
|---|---|
| C[C@@H]1CCC[C@@H]1CO | 0.0 |
| CCC1CCCOC1 | 1.9 ± 0.3 |
| CC[C@@H]1CO[C@H](C)C1 | 2.3 ± 0.3 |
| C=CCC(CC)CO | 15.5 ± 0.3 |
| CCC(CO)C1CC1 | 21.3 ± 0.3 |

| isomer | energy |
|---|---|
| CC/N=C(/S)C(=O)C(S)OC | 0.0 |
| C/N=C1\S[C@@]1(OC)[C@@H](S)OC | 19.5 ± 0.8 |
| C=N/C(S)=C(\OC)C(S)OC | 23.0 ± 0.8 |

| isomer | energy |
|---|---|
| F[B-](F)(F)[NH2+]C1CCOC1 | 0.0 |
| COCC/C=[NH+]\[B-](F)(F)F | 12.7 ± 0.7 |
| COC/C=C\[NH2+][B-](F)(F)F | 16.2 ± 0.7 |
| COC(F)CCNB(F)F | 24.5 ± 0.7 |
| COCCC(F)NB(F)F | 29.8 ± 0.7 |